Computed reactant, transition state and product (electronic energies, gas phase; ±3 kJ/mol)

CNO[C@](C)(O)[C@H](C)NO → CNOC(C)(O)C(C)=N.O (loss of water)

Start (Å)
C -1.66 2.80 -0.34
N -0.31 2.29 -0.10
O -0.27 0.96 -0.63
C 0.19 0.07 0.39
C -0.84 -0.03 1.49
O 1.42 0.50 0.90
C 0.40 -1.26 -0.34
C 0.87 -2.37 0.58
N 1.39 -1.06 -1.40
O 1.19 -2.12 -2.35
H -1.98 2.67 -1.38
H -2.36 2.29 0.32
H -1.66 3.86 -0.09
H 0.33 2.80 -0.70
H -0.49 -0.68 2.29
H -1.78 -0.42 1.10
H -1.01 0.96 1.91
H 1.25 1.37 1.28
H -0.56 -1.52 -0.79
H 1.75 -2.05 1.13
H 1.11 -3.24 -0.02
H 0.09 -2.66 1.28
H 1.11 -0.23 -1.92
H 2.06 -2.50 -2.42

Saddle point (Å), 252 kJ/mol above the start
C -1.60 2.67 -0.49
N -0.24 2.27 -0.14
O -0.07 0.93 -0.62
C 0.36 0.09 0.46
C -0.75 -0.05 1.49
O 1.51 0.64 1.05
C 0.75 -1.22 -0.19
C 1.11 -2.36 0.75
N 1.50 -1.16 -1.34
O -0.07 -1.57 -2.42
H -1.84 2.48 -1.53
H -2.31 2.13 0.14
H -1.69 3.74 -0.28
H 0.40 2.79 -0.71
H -0.41 -0.67 2.31
H -1.63 -0.51 1.03
H -1.02 0.93 1.88
H 1.25 1.50 1.40
H -0.17 -1.56 -1.06
H 1.89 -2.05 1.44
H 1.47 -3.20 0.16
H 0.25 -2.69 1.32
H 1.45 -0.21 -1.72
H 0.10 -2.47 -2.73

Product (Å), -148 kJ/mol from the start
C -1.03 3.25 -0.30
N 0.16 2.57 0.19
O 0.19 1.28 -0.44
C 0.26 0.28 0.56
C -1.02 0.26 1.38
O 1.38 0.47 1.37
C 0.46 -1.04 -0.17
C 0.91 -2.20 0.65
N 0.24 -1.17 -1.42
O 0.27 -3.92 -2.32
H -1.11 3.24 -1.38
H -1.92 2.79 0.13
H -0.98 4.29 0.05
H 0.97 3.03 -0.21
H -0.96 -0.51 2.15
H -1.88 0.06 0.74
H -1.14 1.22 1.87
H 1.25 1.33 1.80
H 0.28 -2.96 -2.16
H 1.92 -2.02 1.02
H 0.89 -3.11 0.05
H 0.28 -2.33 1.53
H -0.03 -0.28 -1.83
H 0.84 -4.06 -3.07

Changing bonds at start, saddle and product (Å; atoms numbered as listed): C7-H19 1.10, 1.31, 2.77; N9-O10 1.44, 1.95, 2.89; O10-H19 2.42, 1.37, 0.97


C/C=C1/CC1(CO)PC → C=O.CCC1=C(PC)C1 (loss of formaldehyde)

Start (Å)
C 2.46 1.13 -1.11
C 1.04 1.51 -1.40
C -0.00 0.90 -0.87
C -1.45 0.78 -0.69
C -0.46 -0.13 0.07
C -0.26 0.13 1.56
O -0.25 1.51 1.89
P -0.38 -1.85 -0.53
C -1.49 -2.72 0.65
H 3.00 1.96 -0.65
H 2.50 0.28 -0.44
H 2.99 0.87 -2.03
H 0.87 2.33 -2.10
H -1.94 1.54 -0.10
H -2.04 0.33 -1.48
H -1.07 -0.30 2.13
H 0.67 -0.35 1.87
H 0.37 1.94 1.30
H 0.85 -2.19 0.09
H -2.51 -2.41 0.46
H -1.25 -2.54 1.70
H -1.42 -3.79 0.46

Saddle point (Å), 223 kJ/mol above the start
C 2.37 1.34 -0.88
C 0.91 1.76 -0.85
C -0.07 0.76 -0.98
C -1.52 0.55 -0.92
C -0.45 -0.37 -0.32
C -0.16 0.21 1.52
O 0.27 1.40 1.66
P -0.29 -2.16 -0.51
C -1.42 -2.73 0.82
H 3.00 2.11 -0.43
H 2.51 0.42 -0.32
H 2.71 1.17 -1.90
H 0.68 2.70 -1.34
H -2.13 1.12 -0.22
H -2.02 0.26 -1.84
H -1.23 0.04 1.72
H 0.50 -0.61 1.80
H 0.64 1.87 0.34
H 0.93 -2.31 0.20
H -2.44 -2.47 0.55
H -1.20 -2.32 1.80
H -1.36 -3.82 0.88

Product (Å), 114 kJ/mol from the start
C 2.28 1.21 -0.69
C 0.90 1.83 -0.76
C -0.17 0.82 -0.79
C -1.64 0.59 -0.94
C -0.53 -0.43 -0.77
C -0.03 0.33 2.23
O 0.44 1.41 2.47
P -0.22 -2.18 -0.88
C -1.38 -2.81 0.41
H 3.05 1.98 -0.69
H 2.39 0.63 0.23
H 2.46 0.55 -1.53
H 0.80 2.46 -1.66
H -2.31 0.78 -0.10
H -2.11 0.72 -1.91
H -1.12 0.18 2.12
H 0.60 -0.57 2.11
H 0.72 2.49 0.09
H 0.97 -2.21 -0.12
H -2.40 -2.66 0.05
H -1.26 -2.31 1.37
H -1.22 -3.88 0.54

Bond lengths, start to saddle to product (Å; atoms in order): C5-C6 1.52, 1.95, 3.13; O7-H18 0.96, 1.45, 2.63; C2-H18 2.82, 1.22, 1.09


CSCCC(N)NN → CSCC/C=N/N.N (loss of ammonia)

Start (Å)
C -0.66 -2.86 1.66
S 0.93 -2.12 2.07
C 0.70 -0.47 1.37
C 0.67 -0.45 -0.15
C 0.51 0.95 -0.71
N 0.61 0.90 -2.17
N -0.78 1.48 -0.31
N -0.94 2.79 -0.87
H -0.78 -2.97 0.59
H -0.68 -3.84 2.12
H -1.47 -2.26 2.07
H 1.54 0.11 1.74
H -0.20 -0.03 1.79
H 1.59 -0.89 -0.53
H -0.15 -1.07 -0.53
H 1.25 1.62 -0.27
H 0.74 1.83 -2.53
H 1.43 0.37 -2.45
H -1.49 0.86 -0.70
H -1.56 3.31 -0.25
H -1.38 2.75 -1.78

Saddle point (Å), 234 kJ/mol above the start
C -0.67 -2.78 1.82
S 0.94 -2.04 2.18
C 0.69 -0.42 1.42
C 0.74 -0.44 -0.10
C 0.45 0.94 -0.66
N 0.47 0.84 -2.21
N -0.91 1.29 -0.49
N -1.00 2.72 -0.87
H -0.82 -2.90 0.75
H -0.67 -3.76 2.30
H -1.46 -2.17 2.24
H 1.49 0.21 1.81
H -0.26 -0.00 1.75
H 1.71 -0.80 -0.44
H -0.03 -1.12 -0.49
H 1.19 1.68 -0.35
H 0.65 1.75 -2.61
H 1.01 0.11 -2.67
H -0.68 0.80 -1.94
H -1.04 3.25 -0.00
H -1.92 2.84 -1.27

Product (Å), 11 kJ/mol from the start
C -0.97 -2.64 2.50
S 0.70 -2.00 2.70
C 0.53 -0.41 1.86
C 0.30 -0.52 0.35
C 0.23 0.82 -0.28
N 1.15 0.97 -3.36
N -0.88 1.28 -0.72
N -0.83 2.51 -1.36
H -1.21 -2.81 1.45
H -1.02 -3.58 3.03
H -1.70 -1.95 2.93
H 1.46 0.12 2.07
H -0.28 0.15 2.33
H 1.11 -1.10 -0.09
H -0.64 -1.04 0.15
H 1.15 1.41 -0.36
H 0.35 1.53 -3.09
H 1.37 1.20 -4.32
H 0.83 0.01 -3.36
H -0.08 3.11 -1.01
H -1.72 2.96 -1.25

Bond lengths, start to saddle to product (Å; atoms in order): C5-N6 1.46, 1.55, 3.21; N7-H19 1.02, 1.55, 3.39; N6-H19 2.57, 1.18, 1.01